Calculated relative energies of isomers, kJ/mol (gas phase, electronic energies; best shapes found; machine-learned potential)

| isomer | energy |
|---|---|
| C=CC(=C=S)C=C=C=O | 0 |
| C#CC(=O)SC#CC=C | 65 ± 3 |
| C#CC(=O)CC=C=C=S | 70 ± 3 |

---

| isomer | energy |
|---|---|
| C[C@@]1(N)SCC[C@@H]1Br | 0 |
| C[C@@H]1NSCC[C@H]1Br | 37 ± 2 |
| CC(=N)C(Br)CCS | 52 ± 2 |
| C/C(N)=C(\Br)CCS | 61 ± 2 |

---

| isomer | energy |
|---|---|
| CC/C=C/c1ccc(F)cc1 | 0 |
| C=C(CC)c1ccc(F)cc1 | 2 ± 3 |
| C=CC(C)c1ccc(F)cc1 | 16 ± 3 |
| Fc1ccc(C2CCC2)cc1 | 30 ± 3 |
| FC12C=CC(=CCCC1)C=C2 | 196 ± 3 |

---

| isomer | energy |
|---|---|
| C=N/C=C(\CNCC)SN | 0 |
| CCN1CC(SN)=CN1C | 40 ± 3 |
| CC[NH+]1C=C(SN)[CH-]N1C | 247 ± 3 |

---

| isomer | energy |
|---|---|
| CCC1(C)N=CNN1 | 0 |
| CCC1(C)N=C[N-][NH2+]1 | 72 ± 2 |
| CC/C(C)=N\CN=N | 89 ± 2 |
| CCC1(C)[N-][NH+]=CN1 | 106 ± 2 |

---

| isomer | energy |
|---|---|
| Cl[C@@]12CCC[C@@H]1CC2 | 0 |
| C=CCCC(Cl)C=C | 72 ± 2 |
| C=CCC(C=C)CCl | 77 ± 2 |
| C=CC[C@@H]1CC[C@H]1Cl | 80 ± 2 |

---

| isomer | energy |
|---|---|
| ClC1CC=NS1 | 0 |
| ClC1C=NSC1 | 3 ± 9 |
| S/N=C1/CC1Cl | 179 ± 9 |
| S=N[C@@H]1C[C@H]1Cl | 183 ± 9 |

---

| isomer | energy |
|---|---|
| C/C(Br)=C\C#[N+][O-] | 0 |
| CC=C=C(Br)N=O | 97 ± 2 |
| ON=C=C1CC1Br | 132 ± 2 |
| CC(Br)C#CN=O | 147 ± 2 |

---

| isomer | energy |
|---|---|
| CC1=NCC=CO1 | 0 |
| CC1N=CC=CO1 | 17 ± 2 |
| C=C1NCC=CO1 | 60 ± 2 |
| C=C1OCC2CN12 | 115 ± 2 |
| CC1=N[CH-]C=C[OH+]1 | 302 ± 2 |

---

| isomer | energy |
|---|---|
| C=CC(O)OCCl | 0 |
| OC/C=C/OCCl | 45 ± 2 |
| C[C@@H]1O[C@@H]1OCCl | 46 ± 2 |